Calculated start, saddle point and product (gas phase, electronic energies; machine-learned potential, ±0.7 kcal/mol)

CC(C)(CBr)C1(C)CC1 → CC(C)(Br)CC1(C)CC1

Start (Å)
C -1.880 0.285 0.299
C -0.581 -0.389 -0.142
C -0.651 -0.636 -1.647
C -0.375 -1.718 0.588
Br -1.845 -2.991 0.390
C 0.629 0.478 0.261
C 0.593 1.067 1.656
C 1.330 1.335 -0.759
C 1.997 0.089 -0.236
H -1.966 0.326 1.385
H -1.920 1.304 -0.088
H -2.738 -0.263 -0.083
H -1.440 -1.355 -1.858
H 0.281 -1.039 -2.046
H -0.886 0.285 -2.179
H 0.500 -2.238 0.212
H -0.282 -1.578 1.660
H 0.458 0.306 2.424
H -0.209 1.796 1.759
H 1.533 1.577 1.863
H 1.706 2.289 -0.417
H 0.992 1.323 -1.783
H 2.825 0.197 0.448
H 2.083 -0.744 -0.917

Saddle point (Å), 57.8 kcal/mol above the start
C -1.945 0.429 0.267
C -0.810 -0.343 -0.309
C -0.794 -0.493 -1.789
C -0.098 -1.257 0.463
Br -2.220 -3.162 0.076
C 0.785 0.236 0.465
C 0.685 0.953 1.791
C 1.432 1.074 -0.656
C 2.190 -0.044 -0.077
H -1.931 0.452 1.352
H -2.001 1.437 -0.142
H -2.830 -0.137 -0.030
H -1.584 -1.229 -1.972
H 0.134 -0.925 -2.159
H -1.022 0.435 -2.309
H 0.467 -2.036 -0.017
H -0.367 -1.414 1.495
H 0.607 0.257 2.624
H -0.162 1.633 1.824
H 1.587 1.547 1.937
H 1.661 2.079 -0.334
H 1.066 0.988 -1.664
H 2.985 0.157 0.626
H 2.318 -0.931 -0.676

Product (Å), -2.1 kcal/mol from the start
C -2.170 -0.266 0.872
C -1.259 -0.874 -0.180
C -1.392 -0.166 -1.514
C 0.196 -1.032 0.273
Br -1.923 -2.731 -0.448
C 1.050 0.222 0.308
C 0.634 1.362 1.205
C 1.801 0.590 -0.942
C 2.533 -0.033 0.217
H -2.072 -0.794 1.820
H -1.912 0.780 1.027
H -3.209 -0.317 0.553
H -2.429 -0.161 -1.843
H -0.788 -0.651 -2.278
H -1.051 0.865 -1.409
H 0.679 -1.739 -0.403
H 0.194 -1.496 1.263
H 0.342 1.000 2.193
H -0.201 1.928 0.792
H 1.462 2.059 1.334
H 1.962 1.640 -1.138
H 1.656 -0.018 -1.824
H 3.185 0.596 0.803
H 2.862 -1.056 0.108

Changing bonds at start, saddle and product (Å; atoms numbered as listed): C2–C6 1.54, 1.86, 2.60; C4–Br5 1.95, 2.88, 2.81; C2–Br5 2.94, 3.17, 1.99; C4–C6 2.44, 1.73, 1.52